Retro-[2+2] cycloaddition, calculated reaction energy and barrier (gas phase, electronic energies; products apart; closed-shell steps only)

reaction energy, barrier in kcal/mol
- C[C@@H]1C[C@H](C(=O)F)O1 → C=CC.O=CC(=O)F: +16.0 ± 0.6, 62.5 ± 0.6
- CC1(C)C[C@@H]2N=C[C@@H]21 → C#N.CC1(C)C=CC1: +3.4 ± 0.6, 51.0 ± 2.1
- CC1(Br)COC1=O → C=O.CC(Br)=C=O: +40.9 ± 0.5, 60.9 ± 0.5
- C[C@@H]1S[C@@](N)(F)[C@@H]1O → C/C=C\O.NC(F)=S: +14.4 ± 0.6, 59.7 ± 0.6
- COC1(Cl)CC(CO)=N1 → C=C(Cl)OC.N#CCO: +9.1 ± 0.6, 66.8 ± 0.7
- CNOC1CCO1 → C=C.CNOC=O: -3.9 ± 0.5, 57.1 ± 0.5